Lowest calculated barriers found (gas phase, electronic energies; products apart; closed-shell steps only)

CO[SiH2]CO
* CO[SiH]1CO1.[H][H], barrier 57 ± 1 kcal/mol; ΔE +20 ± 1 kcal/mol  (loss of hydrogen)
* CO[SiH](C)O, barrier 60 ± 1 kcal/mol; ΔE -56 ± 1 kcal/mol
* C=[SiH]OC.O, barrier 73 ± 1 kcal/mol; ΔE +25 ± 1 kcal/mol  (loss of water)
* C=O.OC[SiH3], barrier 81 ± 1 kcal/mol; ΔE +49 ± 1 kcal/mol  (loss of formaldehyde)
* COC[SiH2]O, barrier 81 ± 1 kcal/mol; ΔE -5 ± 1 kcal/mol


CO[SiH2]C#N
* C=O.N#C[SiH3], barrier 77 ± 1 kcal/mol; ΔE +49 ± 1 kcal/mol  (loss of formaldehyde)
* C#N.C[O+]=[SiH-], barrier 82 ± 1 kcal/mol; ΔE +54 ± 1 kcal/mol  (loss of hydrogen cyanide)
* C.N#C[SiH]=O, barrier 90 ± 1 kcal/mol; ΔE +25 ± 1 kcal/mol  (loss of methane)
* N#C[SiH]1CO1.[H][H], barrier 91 ± 1 kcal/mol; ΔE +51 ± 1 kcal/mol  (loss of hydrogen)
* [C]1NCO[SiH2]1, barrier 91 ± 1 kcal/mol; ΔE +49 ± 1 kcal/mol
* CO[SiH]1C=N1, barrier 93 ± 2 kcal/mol; ΔE +30 ± 1 kcal/mol
* C[SiH](O)C#N, barrier 116 ± 2 kcal/mol; ΔE -26 ± 1 kcal/mol


CO[SiH2]CC(C)=O
* C=C(C)O[SiH2]OC, barrier 26 ± 1 kcal/mol; ΔE -11 ± 1 kcal/mol  ([1,3] shift of a group)
* CO[SiH2]/C=C(/C)O, barrier 61 ± 1 kcal/mol; ΔE +9 ± 1 kcal/mol  ([1,3] hydrogen shift)
* C=C(O)C[SiH2]OC, barrier 69 ± 1 kcal/mol; ΔE +13 ± 1 kcal/mol  ([1,3] hydrogen shift)
* C=[SiH]OC.CC=O, barrier 70 ± 1 kcal/mol; ΔE +51 ± 1 kcal/mol  (loss of acetaldehyde)
* C=O.CC(=O)C[SiH3], barrier 81 ± 1 kcal/mol; ΔE +49 ± 1 kcal/mol  (loss of formaldehyde)
* C=C=O.CO[SiH2]C, barrier 93 ± 1 kcal/mol; ΔE +28 ± 1 kcal/mol  (loss of ketene)


CC(C)(C)[SiH2]OCC(F)F
* CC(C)(C)[SiH2]O/C=C\F.F, barrier 73 ± 1 kcal/mol; ΔE +21 ± 1 kcal/mol  (loss of hydrogen fluoride)
* CC(C)(C)[SiH2]O/C=C/F.F, barrier 73 ± 1 kcal/mol; ΔE +22 ± 1 kcal/mol  (loss of hydrogen fluoride)
* CC(C)(C)[SiH](F)OCCF, barrier 77 ± 1 kcal/mol; ΔE -50 ± 1 kcal/mol
* CC(C)(C)[SiH3].O=CC(F)F, barrier 81 ± 1 kcal/mol; ΔE +50 ± 1 kcal/mol
* CC(C)(C)[SiH2]OC(F)CF, barrier 83 ± 1 kcal/mol; ΔE 0 ± 1 kcal/mol
* C=C(F)F.CC(C)(C)[SiH2]O, barrier 85 ± 1 kcal/mol; ΔE +17 ± 1 kcal/mol
* CC(C)C.FC(F)C1O[SiH2]1, barrier 89 ± 1 kcal/mol; ΔE +41 ± 1 kcal/mol
* CC(F)(F)O[SiH2]C(C)(C)C, barrier 103 ± 1 kcal/mol; ΔE -18 ± 1 kcal/mol
* CC(C)(C)[SiH](O)CC(F)F, barrier 112 ± 2 kcal/mol; ΔE -24 ± 1 kcal/mol


CC(=O)CCO[SiH2]S(C)(=O)=O
* CC(=O)CCO[SiH]=S(C)(=O)O, barrier 47 ± 1 kcal/mol; ΔE +33 ± 1 kcal/mol  ([1,3] hydrogen shift)
* C=S(=O)(O)[SiH2]OCCC(C)=O, barrier 57 ± 1 kcal/mol; ΔE +39 ± 1 kcal/mol  ([1,3] hydrogen shift)
* C=C(O)CCO[SiH2]S(C)(=O)=O, barrier 69 ± 1 kcal/mol; ΔE +8 ± 1 kcal/mol  ([1,3] hydrogen shift)
* CC(=O)CC=O.CS(=O)(=O)[SiH3], barrier 69 ± 1 kcal/mol; ΔE +46 ± 1 kcal/mol
* C/C(O)=C/CO[SiH2]S(C)(=O)=O, barrier 70 ± 1 kcal/mol; ΔE +4 ± 1 kcal/mol  ([1,3] hydrogen shift)


C=CCO[SiH2]C1CC1
* C=CC.O=[SiH]C1CC1, barrier 51 ± 1 kcal/mol; ΔE +18 ± 1 kcal/mol  (loss of propene)
* C1=C[SiH](C2CC2)OC1.[H][H], barrier 70 ± 1 kcal/mol; ΔE +7 ± 1 kcal/mol  (loss of hydrogen)
* C1CO[SiH](C2CC2)C1, barrier 74 ± 1 kcal/mol; ΔE -26 ± 1 kcal/mol
* C=C=C.O[SiH2]C1CC1, barrier 82 ± 1 kcal/mol; ΔE +22 ± 1 kcal/mol
* C1CO[SiH2][C@H]2C[C@H]2C1, barrier 91 ± 1 kcal/mol; ΔE -21 ± 1 kcal/mol


CO[SiH2]S(C)=O
* CO[SiH2]OSC, barrier 6 ± 1 kcal/mol; ΔE -32 ± 1 kcal/mol  ([1,2] shift of a group)
* CO[SiH-][S+](C)O, barrier 33 ± 1 kcal/mol; ΔE +20 ± 1 kcal/mol  ([1,3] hydrogen shift)
* [CH2-][S+](O)[SiH2]OC, barrier 47 ± 1 kcal/mol; ΔE +21 ± 1 kcal/mol  ([1,3] hydrogen shift)
* C=S.CO[SiH2]O, barrier 48 ± 1 kcal/mol; ΔE -24 ± 1 kcal/mol


N[SiH2]OCC(=O)O
* N[Si@H]1OC[C@@H](O)O1, barrier 44 ± 1 kcal/mol; ΔE -24 ± 1 kcal/mol
* NC(=O)CO[SiH2]O, barrier 46 ± 1 kcal/mol; ΔE -13 ± 1 kcal/mol
* OC1(O)CO[SiH2]N1, barrier 52 ± 1 kcal/mol; ΔE +15 ± 1 kcal/mol
* O.O=C1CO[SiH2]N1, barrier 56 ± 1 kcal/mol; ΔE +8 ± 1 kcal/mol  (loss of water)
* N[SiH2]OC=C(O)O, barrier 78 ± 1 kcal/mol; ΔE +26 ± 1 kcal/mol  ([1,3] hydrogen shift)
* CO[SiH2]N.O=C=O, barrier 81 ± 1 kcal/mol; ΔE -3 ± 1 kcal/mol  (loss of carbon dioxide)


[SiH3]CO[SiH3]
* C[SiH2]O[SiH3], barrier 58 ± 1 kcal/mol; ΔE -55 ± 1 kcal/mol
* C=[SiH2].O[SiH3], barrier 68 ± 1 kcal/mol; ΔE +26 ± 1 kcal/mol
* C1O[SiH2][SiH2]1.[H][H], barrier 71 ± 1 kcal/mol; ΔE +28 ± 1 kcal/mol  (loss of hydrogen)
* O=C[SiH3].[SiH4], barrier 79 ± 1 kcal/mol; ΔE +47 ± 1 kcal/mol
* [H][H].[SiH3]C1O[SiH2]1, barrier 83 ± 1 kcal/mol; ΔE +43 ± 1 kcal/mol  (loss of hydrogen)


CP(C)CO[SiH3]
* C=O.CP(C)[SiH3], barrier 47 ± 1 kcal/mol; ΔE +39 ± 1 kcal/mol  (loss of formaldehyde)
* C=P(C)(C)O[SiH3], barrier 64 ± 1 kcal/mol; ΔE -8 ± 1 kcal/mol  ([1,2] shift of a group)
* CP1CO[SiH2]C1.[H][H], barrier 72 ± 1 kcal/mol; ΔE +7 ± 1 kcal/mol  (loss of hydrogen)
* CP(C)C=O.[SiH4], barrier 75 ± 1 kcal/mol; ΔE +42 ± 1 kcal/mol
* CP(CO)C[SiH3], barrier 76 ± 1 kcal/mol; ΔE +22 ± 1 kcal/mol


CC[SiH2]OCc1ccc(C(F)(F)F)cc1
* CC[Si@H]1OCC2=C[C@@H]1C(C(F)(F)F)=CC2, barrier 70 ± 1 kcal/mol; ΔE +44 ± 1 kcal/mol


Clc1ccc(CO[SiH2]c2ccc(Cl)cc2)cc1
* ClC1=C[C@H]2[C@@H](C=C1)[Si@H]2OCc1ccc(Cl)cc1, barrier 97 ± 1 kcal/mol; ΔE +41 ± 1 kcal/mol